Calculated reactions, lowest barriers found (gas phase, electronic energies; reactants and products apart; closed-shell steps only; from a machine-learned potential)

{
  "reactant": "N=CCC(F)Br.O=C=C(F)F",
  "reactions_kcal_mol": [
    {
      "product": "N=CCC(F)C(F)(F)C(=O)Br",
      "barrier": 43.4,
      "reaction_energy": -59.2,
      "error": 2.1
    }
  ]
}
{
  "reactant": "CC1=CCPC1N",
  "reactions_kcal_mol": [
    {
      "product": "CC1=CCP=C1.N",
      "barrier": 46.9,
      "reaction_energy": 4.9,
      "error": 0.5,
      "type": "loss of ammonia"
    },
    {
      "product": "CC1=CC=[PH]=C1.N",
      "barrier": 54.1,
      "reaction_energy": 7.2,
      "error": 0.5,
      "type": "loss of ammonia"
    },
    {
      "product": "C[C@]12CCP1[C@H]2N",
      "barrier": 67.4,
      "reaction_energy": 12.2,
      "error": 2.1
    },
    {
      "product": "C[C@]12CCP[C@H]1N2",
      "barrier": 76.5,
      "reaction_energy": 9.1,
      "error": 0.5
    }
  ]
}
{
  "reactant": "C[C@]1(O)NC[C@@H](C#CO)S1",
  "reactions_kcal_mol": [
    {
      "product": "CC(=O)NCC(S)C#CO",
      "barrier": 23.9,
      "reaction_energy": -9.6,
      "error": 0.7
    },
    {
      "product": "C/C(O)=N/CC(S)C#CO",
      "barrier": 35.0,
      "reaction_energy": 4.7,
      "error": 0.7
    },
    {
      "product": "CC(=O)SC(C#CO)CN",
      "barrier": 40.2,
      "reaction_energy": -0.5,
      "error": 0.7
    },
    {
      "product": "CC1=NCC(C#CO)S1.O",
      "barrier": 46.8,
      "reaction_energy": 3.2,
      "error": 0.7,
      "type": "loss of water"
    },
    {
      "product": "C[C@]1(O)NC[C@@H](C=C=O)S1",
      "barrier": 61.4,
      "reaction_energy": -30.9,
      "error": 0.7
    }
  ]
}
{
  "reactant": "CN/N=C(/C)CO",
  "reactions_kcal_mol": [
    {
      "product": "C=C(C)/N=N/C.O",
      "barrier": 45.0,
      "reaction_energy": 8.6,
      "error": 0.5,
      "type": "loss of water"
    },
    {
      "product": "C=C(CO)NNC",
      "barrier": 68.2,
      "reaction_energy": 9.7,
      "error": 0.5,
      "type": "[1,3] hydrogen shift"
    },
    {
      "product": "CO.C[C]/N=N/C",
      "barrier": 83.8,
      "reaction_energy": 47.4,
      "error": 0.5,
      "type": "loss of methanol"
    }
  ]
}
{
  "reactant": "CSC(O)(Br)CCO",
  "reactions_kcal_mol": [
    {
      "product": "Br.CSC(=O)CCO",
      "barrier": 20.4,
      "reaction_energy": 0.1,
      "error": 0.6,
      "type": "loss of hydrogen bromide"
    },
    {
      "product": "C=CC(O)(Br)SC.O",
      "barrier": 68.3,
      "reaction_energy": 14.7,
      "error": 0.6,
      "type": "loss of water"
    },
    {
      "product": "CBr.OCCC(O)=S",
      "barrier": 72.4,
      "reaction_energy": 9.8,
      "error": 0.7,
      "type": "loss of bromomethane"
    },
    {
      "product": "CS.OC/C=C(\\O)Br",
      "barrier": 76.8,
      "reaction_energy": 28.3,
      "error": 2.1,
      "type": "loss of methanethiol"
    }
  ]
}
{
  "reactant": "CCOC(C)(N)OC",
  "reactions_kcal_mol": [
    {
      "product": "CCO.COC(C)=N",
      "barrier": 47.4,
      "reaction_energy": 8.5,
      "error": 0.6,
      "type": "loss of ethanol"
    },
    {
      "product": "C=C(N)OC.CCO",
      "barrier": 53.0,
      "reaction_energy": 20.9,
      "error": 0.6,
      "type": "loss of ethanol"
    },
    {
      "product": "C=C(N)OCC.CO",
      "barrier": 55.7,
      "reaction_energy": 20.8,
      "error": 0.6,
      "type": "loss of methanol"
    },
    {
      "product": "C=C(OC)OCC.N",
      "barrier": 72.9,
      "reaction_energy": 20.0,
      "error": 0.6,
      "type": "loss of ammonia"
    },
    {
      "product": "CC(N)=O.CCOC",
      "barrier": 74.3,
      "reaction_energy": -3.5,
      "error": 0.6
    },
    {
      "product": "C.CC(N)=O.CC=O",
      "barrier": 86.4,
      "reaction_energy": -5.1,
      "error": 0.6
    }
  ]
}
{
  "reactant": "C=CC#C/C(=N\\C)OCC",
  "reactions_kcal_mol": [
    {
      "product": "C=CC=C=C(N=C)OCC",
      "barrier": 41.8,
      "reaction_energy": 9.9,
      "error": 0.7,
      "type": "[1,5] hydrogen shift"
    },
    {
      "product": "C=C.C=CC#C/C(O)=N\\C",
      "barrier": 69.9,
      "reaction_energy": 18.3,
      "error": 0.7,
      "type": "loss of ethylene"
    }
  ]
}
{
  "reactant": "C[SiH]1CS1.ONCC=C=S",
  "reactions_kcal_mol": [
    {
      "product": "C[Si@H]1SCC(=S)[C@H]1CNO",
      "barrier": 23.6,
      "reaction_energy": -50.5,
      "error": 0.7
    },
    {
      "product": "C[SiH]([S-])C[NH+](O)CC=C=S",
      "barrier": 37.4,
      "reaction_energy": -20.0,
      "error": 0.7
    },
    {
      "product": "C[Si@H]1C[C@@H](CNO)C(=S)S1",
      "barrier": 45.7,
      "reaction_energy": -54.9,
      "error": 0.7
    }
  ]
}
{
  "reactant": "C=C/N=C(/N)C(=C)S",
  "reactions_kcal_mol": [
    {
      "product": "C=C([S-])C(=[NH2+])/N=C\\C",
      "barrier": 29.7,
      "reaction_energy": 6.4,
      "error": 0.7,
      "type": "[1,6] hydrogen shift"
    },
    {
      "product": "C=CNC(=N)C(=C)S",
      "barrier": 43.7,
      "reaction_energy": -1.9,
      "error": 0.6,
      "type": "[1,3] hydrogen shift"
    },
    {
      "product": "N[C@]12C[C@@]1(S)CC=N2",
      "barrier": 46.3,
      "reaction_energy": -2.4,
      "error": 2.1
    },
    {
      "product": "C=C=C(N)/N=C\\CS",
      "barrier": 55.7,
      "reaction_energy": 24.5,
      "error": 0.6,
      "type": "[1,5] shift of a group"
    }
  ]
}
{
  "reactant": "C/C=N\\S.CC(N)OCN",
  "reactions_kcal_mol": [
    {
      "product": "C.CC(N)OCN/C=N\\S",
      "barrier": 83.3,
      "reaction_energy": -3.0,
      "error": 0.7
    }
  ]
}
{
  "reactant": "O=C(O)N(CF)CBr",
  "reactions_kcal_mol": [
    {
      "product": "FCNCBr.O=C=O",
      "barrier": 48.1,
      "reaction_energy": 0.1,
      "error": 0.6,
      "type": "loss of carbon dioxide"
    },
    {
      "product": "C=NCBr.O=C(O)F",
      "barrier": 62.4,
      "reaction_energy": 24.7,
      "error": 0.6
    },
    {
      "product": "O/C(=N\\CBr)OCF",
      "barrier": 80.2,
      "reaction_energy": 24.4,
      "error": 0.6,
      "type": "[1,3] shift of a group"
    },
    {
      "product": "O/C(=N\\CF)OCBr",
      "barrier": 83.6,
      "reaction_energy": 27.1,
      "error": 0.6,
      "type": "[1,3] shift of a group"
    },
    {
      "product": "OC1(O)C(F)N1CBr",
      "barrier": 88.5,
      "reaction_energy": 47.5,
      "error": 0.6
    },
    {
      "product": "C=NC(=O)O.FCBr",
      "barrier": 88.6,
      "reaction_energy": 33.8,
      "error": 0.6
    },
    {
      "product": "F/C=N\\CBr.O=CO",
      "barrier": 106.3,
      "reaction_energy": 30.7,
      "error": 0.6,
      "type": "loss of formic acid"
    }
  ]
}
{
  "reactant": "CC(C)/C(Cl)=C\\O",
  "reactions_kcal_mol": [
    {
      "product": "CC(C)C(Cl)C=O",
      "barrier": 63.5,
      "reaction_energy": -8.2,
      "error": 0.5,
      "type": "[1,3] hydrogen shift"
    },
    {
      "product": "C.C/C=C(\\Cl)C=O",
      "barrier": 64.7,
      "reaction_energy": 8.6,
      "error": 0.5,
      "type": "loss of methane"
    },
    {
      "product": "C.C/C=C(/Cl)C=O",
      "barrier": 68.5,
      "reaction_energy": 12.0,
      "error": 0.5,
      "type": "loss of methane"
    },
    {
      "product": "CC(C)=C=CO.Cl",
      "barrier": 73.9,
      "reaction_energy": 28.9,
      "error": 0.5,
      "type": "loss of hydrogen chloride"
    },
    {
      "product": "CC(C)C#CO.Cl",
      "barrier": 77.1,
      "reaction_energy": 38.6,
      "error": 0.5,
      "type": "loss of hydrogen chloride"
    },
    {
      "product": "CC(C)C(Cl)=C=O.[H][H]",
      "barrier": 93.9,
      "reaction_energy": 32.8,
      "error": 0.5,
      "type": "loss of hydrogen"
    }
  ]
}